Computed reactions, easiest found (electronic energies, gas phase; relative to separate molecules; products apart, ions in contact; closed-shell steps only; machine-learned potential)

reactant: N=C1CC(O)C1
product: C=C(N)CC=O
reaction energy: -12.3 ± 0.4 kcal/mol
barrier: 37.8 ± 0.4 kcal/mol

reactant: N=C1CC(O)C1
product: N=C1C=CC1.O
reaction energy: +15.6 ± 0.4 kcal/mol
barrier: 67.1 ± 0.4 kcal/mol

reactant: N=C1CC(O)C1
product: C=C(N)/C=C/O
reaction energy: -6.6 ± 0.4 kcal/mol
barrier: 72.8 ± 0.4 kcal/mol

reactant: N=C1CC(O)C1
product: CC(=N)CC=O
reaction energy: -15.0 ± 0.4 kcal/mol
barrier: 77.4 ± 0.4 kcal/mol

reactant: N=C1CC(O)C1
product: NC1=CC(O)C1
reaction energy: +2.6 ± 0.4 kcal/mol
barrier: 82.0 ± 0.4 kcal/mol

reactant: N=C1CC(O)C1
product: CC(O)CC#N
reaction energy: -24.6 ± 0.4 kcal/mol
barrier: 82.4 ± 0.5 kcal/mol

reactant: N=C1CC(O)C1
product: C=CCC(=N)O
reaction energy: -17.4 ± 0.4 kcal/mol
barrier: 83.0 ± 0.4 kcal/mol

reactant: O=C1OC(=S)[C@@H]2CC[C@@H]2O1
product: O=C(O)OC(=S)C1C=CC1
reaction energy: +11.2 ± 0.7 kcal/mol
barrier: 58.9 ± 0.7 kcal/mol

reactant: O=C1OC(=S)[C@@H]2CC[C@@H]2O1
product: O=C1O/C=C/C/C=C(\S)O1
reaction energy: +67.2 ± 0.7 kcal/mol
barrier: 82.5 ± 0.7 kcal/mol

reactant: O=C1OC(=S)[C@@H]2CC[C@@H]2O1
product: O[C@]12OC(=S)[C@H]3[C@H](C[C@H]31)O2
reaction energy: +9.4 ± 0.7 kcal/mol
barrier: 87.6 ± 0.7 kcal/mol

reactant: O=C1OC(=S)[C@@H]2CC[C@@H]2O1
product: O=COC(=S)C1CCC1=O
reaction energy: +8.2 ± 0.7 kcal/mol
barrier: 89.0 ± 0.7 kcal/mol

reactant: O=C1OC(=S)[C@@H]2CC[C@@H]2O1
product: C=C1OC(=O)OC(=S)C1C
reaction energy: -6.1 ± 0.7 kcal/mol
barrier: 100.4 ± 2.1 kcal/mol

reactant: C=NCOCC(C)CC
product: C=NC.CCC(C)C=O
reaction energy: +6.5 ± 0.6 kcal/mol
barrier: 45.6 ± 0.6 kcal/mol

reactant: C=NCOCC(C)CC
product: C#[N+][CH2-].CCC(C)CO
reaction energy: +57.6 ± 0.7 kcal/mol
barrier: 70.3 ± 0.6 kcal/mol

reactant: C=NCOCC(C)CC
product: C=C(C)CC.C=N.C=O
reaction energy: +32.1 ± 0.6 kcal/mol
barrier: 91.2 ± 0.7 kcal/mol

reactant: C=NCOCC(C)CC
product: C=NCOC(C)CCC
reaction energy: -1.7 ± 0.6 kcal/mol
barrier: 100.2 ± 0.7 kcal/mol

reactant: C1OO[SiH3-]1
product: C=O.[O-][SiH3]
reaction energy: -75.0 ± 0.3 kcal/mol
barrier: 3.8 ± 0.3 kcal/mol

reactant: C=C(O)N([O-])/C=C\[NH+]=O.NC1NCCS1
product: C=C(O)N(O)/C=C\NO[C@@H]1CS[C@H](N)N1
reaction energy: -2.7 ± 1.1 kcal/mol
barrier: 51.5 ± 1.1 kcal/mol

reactant: N/N=N/C(=O)C(CO)C(O)O
product: N=NNC(=O)C(CO)C(O)O
reaction energy: -3.4 ± 0.8 kcal/mol
barrier: 39.2 ± 0.8 kcal/mol

reactant: N/N=N/C(=O)C(CO)C(O)O
product: N/N=N/C(=O)C(C=O)CO.O
reaction energy: +15.3 ± 0.8 kcal/mol
barrier: 53.1 ± 0.8 kcal/mol